Calculated reactions, lowest barriers found (gas phase, electronic energies; products apart; closed-shell steps only; from a machine-learned potential)

From COC1CCC=C1N

| product | barrier (kJ/mol) | reaction energy (kJ/mol) |
|---|---|---|
| C=O.NC1=CCCC1 | 216 ± 2 | 53 ± 2 |
| CO.NC1=CCC=C1 | 293 ± 2 | 64 ± 2 |
| COC1CCCC1=N | 321 ± 2 | 1 ± 2 |
| C[OH+][CH-]CCC=C=N | 469 ± 2 | 449 ± 2 |

From CP(C)C1CCC=C1CCl

| product | barrier (kJ/mol) | reaction energy (kJ/mol) |
|---|---|---|
| C=PC.ClCC1=CCCC1 | 222 ± 3 | 131 ± 3 |
| C=C1C=CCC1P(C)C.Cl | 246 ± 3 | 62 ± 3 |
| CP1CCC2=CCCC21.Cl | 356 ± 3 | 17 ± 3 |
| C/C=C\C(=C/P(C)C)CCl | 403 ± 9 | 72 ± 3 |
| CP1C[C@@]2(CCl)CCC[C@@H]12 | 408 ± 3 | 3 ± 3 |

From CS(=O)C1C=CCC1

| product | barrier (kJ/mol) | reaction energy (kJ/mol) |
|---|---|---|
| C1=CCCC1.C=S=O | 176 ± 2 | 79 ± 2 |
| [CH2-][S+](O)C1C=CCC1 | 211 ± 2 | 114 ± 2 |
| C[S+](O)[C-]1C=CCC1 | 213 ± 2 | 107 ± 2 |
| C=CCCC#S(C)=O | 362 ± 2 | 284 ± 2 |

From C1=C(c2cccs2)CCC1

| product | barrier (kJ/mol) | reaction energy (kJ/mol) |
|---|---|---|
| C=CC1(c2cccs2)CC1 | 306 ± 9 | 118 ± 3 |

From CCC1CCC=C1c1ccc(F)cc1

| product | barrier (kJ/mol) | reaction energy (kJ/mol) |
|---|---|---|
| CC[C@@]12CC[C@@H]1[C@H]2c1ccc(F)cc1 | 338 ± 9 | 127 ± 4 |

From [SiH3]C1C=CCC1

| product | barrier (kJ/mol) | reaction energy (kJ/mol) |
|---|---|---|
| C1=CCC=C1.[SiH4] | 233 ± 2 | 104 ± 2 |
| C1C[C@@H]2[SiH2][C@@H]2C1 | 234 ± 2 | 41 ± 2 |